Calculated reaction path (electronic energies, gas phase; ±0.6 kcal/mol)

C[C@@H]1C[C@]2(O)CCN1C2 → CC1CC(=O)CCN1C

Reactant (Å):
C 0.527 -2.100 -1.012
C 0.703 -0.603 -0.884
C 1.246 -0.120 0.492
C 0.233 0.968 0.856
O 0.701 1.894 1.813
C -1.072 0.273 1.254
C -1.574 -0.231 -0.126
N -0.546 0.180 -1.112
C -0.145 1.476 -0.547
H 0.015 -2.349 -1.941
H -0.035 -2.518 -0.178
H 1.504 -2.581 -1.017
H 1.385 -0.273 -1.669
H 2.245 0.308 0.412
H 1.271 -0.915 1.237
H 0.718 2.766 1.417
H -1.756 0.995 1.699
H -0.900 -0.527 1.972
H -2.507 0.257 -0.403
H -1.739 -1.303 -0.169
H 0.700 1.899 -1.094
H -0.978 2.179 -0.539

Transition state (Å), 77 kcal/mol above it:
C 0.885 -1.692 -1.340
C 0.691 -0.228 -1.012
C 1.352 0.223 0.319
C 0.259 0.856 1.154
O 0.540 1.859 2.002
C -0.843 -0.133 1.473
C -1.434 -0.573 0.112
N -0.734 0.172 -0.947
C -0.698 1.523 -0.463
H 0.608 -2.338 -0.506
H 0.294 -1.972 -2.211
H 1.935 -1.880 -1.559
H 1.113 0.363 -1.825
H 1.752 -0.626 0.876
H 2.152 0.944 0.173
H -0.092 2.042 0.851
H -0.397 -0.966 2.019
H -1.574 0.346 2.119
H -1.350 -1.640 -0.071
H -2.489 -0.311 0.053
H -1.693 1.920 -0.263
H -0.103 2.177 -1.097

Product (Å), at -1 kcal/mol:
C 0.929 -1.618 -1.227
C 0.727 -0.148 -0.892
C 1.456 0.236 0.424
C 0.538 0.511 1.596
O 0.885 1.239 2.502
C -0.811 -0.172 1.618
C -1.390 -0.474 0.215
N -0.696 0.190 -0.878
C -0.911 1.628 -0.866
H 0.652 -2.266 -0.395
H 0.335 -1.894 -2.097
H 1.980 -1.803 -1.445
H 1.163 0.439 -1.701
H 2.110 -0.583 0.736
H 2.092 1.112 0.311
H -0.527 2.140 0.028
H -0.672 -1.103 2.175
H -1.469 0.454 2.218
H -1.370 -1.545 0.024
H -2.435 -0.172 0.179
H -1.981 1.828 -0.930
H -0.427 2.067 -1.737

Changing bonds at start, saddle and product (Å; atoms numbered as listed): C4–C9 1.54, 1.99, 3.07; O5–H16 0.96, 1.33, 2.99; C9–H16 2.50, 1.54, 1.10


O=C=C([C@H](F)CO)[C@@H]1CNS1 → [O+]#C/C(=C\CN[S-])C(F)CO (ring opening)

Reactant (Å):
O -2.073 -1.499 1.889
C -1.332 -1.094 1.093
C -0.500 -0.632 0.178
C -0.868 -0.884 -1.252
F 0.142 -1.645 -1.858
C -1.037 0.363 -2.097
O 0.130 1.154 -2.122
C 0.762 0.051 0.601
C 1.041 0.143 2.111
N 1.557 1.534 2.159
S 0.871 1.891 0.560
H -1.787 -1.472 -1.305
H -1.825 0.979 -1.668
H -1.333 0.062 -3.104
H 0.823 0.644 -2.548
H 1.601 -0.370 0.049
H 0.113 0.105 2.684
H 1.734 -0.597 2.508
H 2.564 1.504 2.030

Transition state (Å), 30 kcal/mol above it:
O -1.936 -1.951 1.841
C -1.274 -1.367 1.092
C -0.510 -0.709 0.206
C -0.631 -1.202 -1.210
F 0.414 -2.091 -1.494
C -0.578 -0.118 -2.276
O 0.704 0.453 -2.398
C 0.311 0.375 0.627
C 0.592 0.626 2.079
N 1.341 1.863 2.188
S 0.482 3.108 1.504
H -1.557 -1.769 -1.328
H -1.266 0.683 -2.013
H -0.900 -0.560 -3.222
H 1.312 -0.258 -2.618
H 0.961 0.823 -0.108
H -0.331 0.747 2.653
H 1.159 -0.201 2.526
H 2.295 1.787 1.859

Product (Å), at 24 kcal/mol:
O -0.970 -2.386 1.972
C -0.674 -1.606 1.165
C -0.321 -0.723 0.220
C -0.147 -1.334 -1.145
F 1.218 -1.514 -1.405
C -0.703 -0.522 -2.305
O 0.023 0.662 -2.537
C -0.123 0.656 0.519
C -0.055 1.176 1.902
N 1.349 1.507 2.144
S 1.929 3.036 2.170
H -0.599 -2.327 -1.164
H -1.729 -0.236 -2.086
H -0.701 -1.161 -3.192
H 0.932 0.410 -2.717
H 0.167 1.307 -0.290
H -0.621 2.093 2.049
H -0.388 0.447 2.646
H 1.999 0.756 1.961

Bond lengths, start to saddle to product (Å; atoms in order): C8–S11 1.84, 2.87, 3.55


N=CC1(F)NCO1 → C=N.N=CC(=O)F (retro-[2+2] cycloaddition)

Reactant (Å):
N 0.849 -2.028 0.013
C 0.971 -0.960 -0.656
C -0.076 0.124 -0.732
F -0.335 0.349 -2.048
N 0.166 1.347 0.003
C -0.977 0.958 0.840
O -1.251 -0.164 -0.021
H -0.072 -2.038 0.459
H 1.883 -0.771 -1.220
H 1.058 1.373 0.477
H -1.794 1.674 0.842
H -0.725 0.638 1.851

Transition state (Å), 37 kcal/mol above it:
N 1.117 -2.140 -0.396
C 1.004 -0.965 -0.855
C -0.159 -0.074 -0.476
F -0.620 0.510 -1.668
N 0.247 1.115 0.372
C -0.957 1.381 0.848
O -1.114 -0.616 0.253
H 0.311 -2.309 0.217
H 1.739 -0.567 -1.549
H 0.978 0.938 1.043
H -1.757 1.529 0.144
H -1.090 1.700 1.875

Product (Å), at -9 kcal/mol:
N 1.241 -2.246 -0.412
C 0.830 -1.185 -0.969
C -0.606 -0.771 -0.917
F -0.853 0.262 -1.739
N 0.364 1.188 0.825
C -0.647 1.928 1.038
O -1.472 -1.281 -0.293
H 0.457 -2.707 0.055
H 1.507 -0.542 -1.519
H 1.093 1.362 1.513
H -1.504 1.842 0.376
H -0.713 2.651 1.849

Bond lengths, start to saddle to product (Å; atoms in order): C3–N5 1.45, 1.52, 2.79; C6–O7 1.44, 2.09, 3.57